Isomers, calculated energies in kJ/mol (gas phase, electronic energies; best shapes found; ±2 kJ/mol)

CC(=C=C[SiH2]ON)CBr  0
CC(CBr)(ON)C1=C[SiH2]1  167
C[C@]1(CBr)ON[C@@]12C[SiH2]2  176

CCC(C)(Br)C(N)=O  0
CCC(C)(O)C(=N)Br  86
C=C(CC)C(N)(O)Br  122
CC[C@]1(C)O[C@]1(N)Br  157